Lowest calculated barriers found (electronic energies, gas phase; relative to separate molecules; ±0.8 kcal/mol)

Start: CC(=N)/N=C/O.CC(Cl)COCl

| product | barrier (kcal/mol) | reaction energy (kcal/mol) |
|---|---|---|
| C/C(N)=N/[C@@H](O)[C@H](OCl)[C@@H](C)Cl | 40.9 | -17.3 |
| C/C(N)=N/[C@@H](O)[C@@](C)(Cl)COCl | 62.5 | -19.2 |